Easiest reactions found, calculated (electronic energies, gas phase; products apart)

reaction, barrier, reaction energy (kJ/mol)
NC(=O)[C@@H]1N[C@@H]1C1CCC1 -> N=C(O)[C@@H]1N[C@@H]1C1CCC1 | 195 ± 3 | 58 ± 3
NC(=O)[C@@H]1N[C@@H]1C1CCC1 -> N/C(O)=C/NC=C1CCC1 | 205 ± 3 | 70 ± 3
NC(=O)[C@@H]1N[C@@H]1C1CCC1 -> C=C.C=C[C@H]1N[C@H]1C(N)=O | 269 ± 9 | 91 ± 3
NC(=O)[C@@H]1N[C@@H]1C1CCC1 -> N=C(CC1CCC1)C(N)=O | 279 ± 9 | -75 ± 3
NC(=O)[C@@H]1N[C@@H]1C1CCC1 -> N/C(O)=C1\NC1C1CCC1 | 286 ± 3 | 160 ± 3